[1,4] hydrogen shift: 12 computed examples (electronic energies, gas phase; closed-shell steps only; from a machine-learned potential)

(barrier, reaction energy; eV)
CNC(=C=O)P(C)S>>C=[NH+]/C(=C/[O-])P(C)S  1.67 ± 0.02  +0.34 ± 0.03
C=C(C)NC(=C)ONC(C)O>>C=C(C)/[NH+]=C(\C)O[N-]C(C)O  1.73 ± 0.03  +0.72 ± 0.03
NN1SCO/C1=C\F>>[NH-][N+]1=C(CF)OCS1  1.86 ± 0.02  +0.58 ± 0.02
FC1CN=NS1>>FC1C=NN=[SH]1  2.44 ± 0.02  +2.03 ± 0.02
[N-]=[N+]=N[C@H]1CCC[C@@H]1CN>>N=N/N=C1\CCCC1CN  2.54 ± 0.03  +0.29 ± 0.03
C=C/C(=C/C(C)C)OC>>C=C[C-](CC(C)C)[O+]=C  2.55 ± 0.02  +1.75 ± 0.09
CO[C@H]1CCC[C@@H]1N=[N+]=[N-]>>COC1CCC/C1=N\N=N  2.62 ± 0.03  +0.37 ± 0.03
CC(C)=C(C)P(N)O>>CC(C(C)C)=P(=N)O  2.72 ± 0.02  +1.21 ± 0.02
CCCC(C)=C=NCBr>>CCCC(C)C#[N+][CH-]Br  2.79 ± 0.03  +1.04 ± 0.03
C=C=C1CCN(O)C1=S>>C=CC1=C([S-])[N+](O)=CC1  3.27 ± 0.03  -0.09 ± 0.03
C=C1OBCC1(C)C>>CC1=[O+][BH-]=CC1(C)C  3.58 ± 0.02  +1.56 ± 0.02
CCB(C#N)NC>>CC/[B-](C#[NH+])=N\C  3.95 ± 0.02  +2.87 ± 0.02